Isomers, calculated energies in kcal/mol (gas phase, electronic energies; best shapes found; ±0.7 kcal/mol)

CC/C=C(\C)P(C)OC=C=S  0
CC/C=C(\C)P(C)OC#CS  15
CC/C=C(\C)P(C)OC1=CS1  23

CC[C@@H]1C[C@@H](C)[SiH2]O1  0
CCC(=O)CC(C)[SiH3]  31
CC/C(O)=C/C(C)[SiH3]  41

C[Si@H](S)C[C@@H]1C=N1  0
C[SiH2][C@H]1S[C@@H]2N[C@@H]21  19
C[SiH2][C@@H](S)[C@@H]1C=N1  28

C[C@H]1CO[C@H](Cl)O[Si@@H](C)N1  0
C[SiH2]NC(C)COC(=O)Cl  27
C[SiH2]N(C)[C@H]1CO[C@H](Cl)O1  46
C/[SiH]=N/[C@@H](C)CO[C@@H](O)Cl  68
C[SiH2]N(OC=O)C(C)CCl  69
C[SiH2]N1O[C@@H](Cl)OC[C@@H]1C  78
C=C(C)N(OC(O)Cl)[SiH2]C  83

CCOC1(/C=N/O)CCCO1  0
CCOC(=C=NO)CCCO  31
CCOC(=C=[NH+][O-])CCCO  48

ClC12C=CSP1OC2  0
S=C/C=C1/COP1Cl  10
S=C/C=C(/Cl)P1CO1  38